Isomers, calculated energies in kcal/mol (electronic energies, gas phase; best shapes found; machine-learned potential, ±0.6 kcal/mol)

CN/N=C(\C#N)C(C)O < C/N=N/[C@@H]1C(=N)O[C@H]1C < CN/N=C1/C(=N)OC1C < C/N=N/C1=C(N)OC1C < C/N=N/C(=C=N)C(C)O < C/N=N/[C@@]1([C@H](C)O)C=N1
0.0, 15.9, 17.0, 23.5, 24.6, 40.6

---

C[C@@H](Cl)[C@H](F)COB(F)F < C[C@@H](Cl)[C@@H](CF)OB(F)F < C[C@@H](Cl)[C@H]1C[O+]1[B-](F)(F)F
0.0, 0.8, 9.2

---

C[C@@H]1CC[C@@](C)(F)[C@H]1P < CCC(=P)C(C)(F)CC < C/C=C(\P)C(C)(F)CC
0.0, 16.5, 16.6

---

C[C@@H]1C(=O)C(Cl)=C[C@@H]1S < C[C@H]1C=C[C@](S)(Cl)C1=O < C[C@@H]1C(=O)[C@@]2(Cl)C[C@@H]1S2 < C=C(Cl)C(=O)C(C)C=S < C=CC(C)C(=O)C(=S)Cl < CC1=C(O)[C@@]2(Cl)C[C@@H]1S2
0.0, 4.0, 8.6, 21.6, 21.7, 32.1

---

C=C1NC(=O)C(N)N1O < CC1(N)C(=O)C(=N)N1O < C=C(N)N(O)C(N)=C=O
0.0, 23.5, 41.5

---

C=N[C@@H](C)[C@]1(F)CN(C)C1=O < C=N/C(C)=C(/F)C(=O)N(C)C < CC1=NCOC(N(C)C)=C1F < CC1=NC[N+](C)(C)C([O-])=C1F < C/N=C1\CC1(F)C(=O)N(C)C
0.0, 4.1, 6.8, 8.7, 24.7